Lowest calculated barriers found (electronic energies, gas phase; reactants and products apart)

Reactant: Cl.N#C/C=C\c1ccc(F)cc1
Product: N#CCC(Cl)c1ccc(F)cc1
Barrier: 162 ± 4 kJ/mol
Reaction energy: -57 ± 4 kJ/mol

Reactant: O/C(S)=C(/F)Cl
Product: FC(Cl)=C=S.O
Barrier: 190 ± 2 kJ/mol
Reaction energy: 101 ± 2 kJ/mol

Reactant: O/C(S)=C(/F)Cl
Product: O=C=C(F)Cl.S
Barrier: 225 ± 2 kJ/mol
Reaction energy: 123 ± 2 kJ/mol